Calculated reactions, lowest barriers found (gas phase, no zero-point energy; reactants and products apart; closed-shell steps only; from a machine-learned potential)

CNN1CCC(O)C1
  C=N.OC1CCNC1   Ea = 69.3 ± 0.6 kcal/mol, energy change -2.5 ± 0.6 kcal/mol
  CNN1CC=CC1.O   Ea = 71.3 ± 0.6 kcal/mol, energy change 13.5 ± 0.6 kcal/mol
  CNN1C=CCC1.O   Ea = 73.1 ± 0.6 kcal/mol, energy change 8.6 ± 0.6 kcal/mol
  CCN(CC=O)NC   Ea = 84.7 ± 0.6 kcal/mol, energy change 7.1 ± 0.6 kcal/mol
  CNN(C)CCC=O   Ea = 88.8 ± 0.6 kcal/mol, energy change 6.7 ± 0.6 kcal/mol
CC[C@H]([C@@H](C)S)N(C)C
  C=CC(CC)N(C)C.S   Ea = 68.9 ± 0.7 kcal/mol, energy change 19.7 ± 0.6 kcal/mol
  CC=S.CCCN(C)C   Ea = 73.6 ± 0.7 kcal/mol, energy change 19.7 ± 0.6 kcal/mol
O=C1CC(CF)O1
  C=CCF.O=C=O   Ea = 43.5 ± 0.5 kcal/mol, energy change -10.8 ± 0.5 kcal/mol
  C=C=O.O=CCF   Ea = 57.4 ± 0.5 kcal/mol, energy change 32.5 ± 0.5 kcal/mol
  O=C1CC(F)CO1   Ea = 69.3 ± 0.5 kcal/mol, energy change -15.2 ± 0.5 kcal/mol
  C=C1CC(=O)O1.F   Ea = 71.8 ± 0.5 kcal/mol, energy change 12.4 ± 0.5 kcal/mol
CCCC(C)(C)[C@]1(C)[C@H]2CN21
  C=C/N=C(\C)C(C)(C)CCC   Ea = 33.7 ± 0.8 kcal/mol, energy change -36.3 ± 0.8 kcal/mol
  C=N/C=C(/C)C(C)(C)CCC   Ea = 35.5 ± 2.1 kcal/mol, energy change -30.6 ± 0.8 kcal/mol
  C=C1C2CN12.CCCC(C)C   Ea = 118.6 ± 0.8 kcal/mol, energy change 26.9 ± 0.8 kcal/mol
C=C(N)C(=C=CN)C(C)=S
  CC(=[NH2+])C(=C=C[NH-])C(C)=S   Ea = 32.1 ± 0.7 kcal/mol, energy change 18.5 ± 0.8 kcal/mol
  CC(=N)C(=C=CN)C(C)=S   Ea = 63.1 ± 0.7 kcal/mol, energy change -3.3 ± 0.7 kcal/mol
  C=C1[NH2+]/C(=C/[NH-])C1C(C)=S   Ea = 72.5 ± 0.8 kcal/mol, energy change 42.3 ± 0.7 kcal/mol
C#C[SiH2]C.C[C@H](S)[C@H]1CS1
  C=C([SiH2]C)S[C@@H](C)[C@H]1CS1   Ea = 49.2 ± 0.7 kcal/mol, energy change -27.8 ± 0.7 kcal/mol
  C[SiH2]/C=C/S[C@@H](C)[C@H]1CS1   Ea = 55.6 ± 0.7 kcal/mol, energy change -28.8 ± 0.7 kcal/mol
  C#C[Si@H](C)S[C@H](C)[C@H](C)S   Ea = 61.3 ± 2.1 kcal/mol, energy change -43.0 ± 0.7 kcal/mol
  C[SiH2]/C=C\S[C@@H](C)[C@H]1CS1   Ea = 64.8 ± 2.1 kcal/mol, energy change -28.3 ± 0.7 kcal/mol
  C#C[Si@@H](C)S[C@H](C)[C@H](C)S   Ea = 65.0 ± 2.1 kcal/mol, energy change -43.3 ± 0.7 kcal/mol